Loss of water, calculated barrier (electronic energies, gas phase; closed-shell steps only; ±0.6 kcal/mol)

(barrier; kcal/mol)
C[C@@H]1CC[C@H](CO)N1 → C=C1CCC(C)N1.O: 81.0
C[SiH2]CN(O)CO → C[SiH2]C/N=C/O.O: 59.9
CS/C(=C/N)[C@@H](N)[C@@H](C)O → C/C=C(N)\C(=C/N)SC.O: 73.0
C[SiH2]CN(O)CO → C[SiH2]/C=N/CO.O: 58.2
C[C@@]1(O)NCC[C@@H]1N → CC1=NCCC1N.O: 48.0
C/N=C(\O)C(C)(N)CS → C/N=C1\SCC1(C)N.O: 53.0